Hydrogen shift, calculated (gas phase, electronic energies; closed-shell steps only; from a machine-learned potential, ±0.7 kcal/mol)

(barrier, reaction energy; kcal/mol)
O=c1ncc#c[nH]1>>OC1=NC=C=C=N1  38.4  -4.5
COC1=NSC(C)=CC1C>>COC1=C(C)C=C(C)[SH+][N-]1  40.5  37.0
CC1=C(CC=O)N(C)NC1>>CC1C[N-][N+](C)=C1CC=O  51.8  10.9
CCC1(C)NCCC1=O>>CCC1(C)[NH2+]CC=C1[O-]  58.0  35.6
CC(C)C1(C)NCC[SiH2]1>>CC(C)C1(C)[NH2+]CC[SiH-]1  59.4  40.7
CC(C)C1(C)NCC[SiH2]1>>CC(C)C1(C)[NH2+]C[CH-][SiH2]1  63.4  52.3
CO[C@@H](C)[C@@H]1SC(C)=C[C@H]1O>>COC(C)C1[SH+]C(C)=C[C-]1O  65.0  61.2
COC(=C=S)C1=CNCC1C>>COC(=C=S)C1=C[NH2+]C[C-]1C  72.3  53.0
Nc1ccc(C2CCN=N2)cc1>>N=C1C=CC(C2CCN=N2)=CC1  81.6  27.1
CCN1C(=O)CCC1C>>CC[NH+]1C([O-])=CCC1C  84.9  40.1